[1,2] hydrogen shift, calculated barrier and reaction energy (gas phase, electronic energies; closed-shell steps only; from a machine-learned potential)

(barrier, reaction energy; kcal/mol)
CSCC(O)C1=CNN1 | CSCC(O)C1=[NH+][N-]C1 | 47.8 ± 0.6 | 17.2 ± 0.6
CN/C=N\N | CN[C]NN | 70.8 ± 0.4 | 22.7 ± 0.3
O=C1NCN=C1F | [O-]c1[nH]c[nH+]c1F | 61.0 ± 0.6 | 24.9 ± 0.6
C/N=C\COCCl | CN[C]COCCl | 80.4 ± 0.5 | 32.7 ± 0.5
OB1CC=CO1 | O[B-]1=CCC=[O+]1 | 58.8 ± 0.4 | 51.2 ± 0.4
OC1C=C(C=S)C1=S | [OH+]=C1CC(C=S)=C1[S-] | 57.7 ± 0.6 | 3.5 ± 2.1